Lowest calculated barriers found (electronic energies, gas phase; relative to separate molecules; products apart, ions in contact; closed-shell steps only; machine-learned potential)

reaction, barrier, reaction energy (eV)
C=C1CCCC(C)/C1=N/C>>C=NC1=C(C)CCCC1C  1.54 ± 0.03  -0.04 ± 0.03
C=C1CCCC(C)/C1=N/C>>C=N[C@]12C[C@H]1CCC[C@@H]2C  2.67 ± 0.09  0.60 ± 0.03
C=C1CCCC(C)/C1=N/C>>C=[NH+][C-]1C(=C)CCCC1C  3.17 ± 0.03  1.08 ± 0.03
CC1=C(N)CC(N)=C1>>CC1=CC(N)C=C1N  1.57 ± 0.02  0.17 ± 0.02
CC1=C(N)CC(N)=C1>>Cc1[cH-]c(N)cc1[NH3+]  2.99 ± 0.02  1.87 ± 0.03
CC1=C(N)CC(N)=C1>>CC1=C(N)CC(=N)C1  3.08 ± 0.02  -0.16 ± 0.02
CC1=C(N)CC(N)=C1>>CC1C=C(N)CC1=N  3.27 ± 0.02  -0.09 ± 0.02
CC1=C(N)CC(N)=C1>>CC1=CC(N)CC1=N  3.33 ± 0.02  -0.11 ± 0.02
CC1=C(N)CC(N)=C1>>CC1=CC(=N)CC1N  3.34 ± 0.02  -0.10 ± 0.02
CC1=C(N)CC(N)=C1>>CC(=C=N)/C=C(\C)N  4.54 ± 0.02  0.96 ± 0.02
CC/C(CBr)=C(/N)CN>>C=C(CC)/C([NH3+])=C/N.[Br-]  3.37 ± 0.03  0.24 ± 0.03
CC/C(CBr)=C(/N)CN>>CCC(=C=N)CBr.[CH2-][NH3+]  3.89 ± 0.03  4.26 ± 0.03
O=CB1CS1>>O=C[BH-]1C=[S+]1  2.25 ± 0.02  0.89 ± 0.02
O=CB1CS1>>B1=COCS1  3.76 ± 0.09  2.26 ± 0.09
C#CC.SCCCBr>>C=C(C)SCCCBr  2.16 ± 0.03  -1.59 ± 0.02
C#CC.SCCCBr>>C/C=C/SCCCBr  2.37 ± 0.03  -1.50 ± 0.02
C#CC.SCCCBr>>Br.C=C=CCCCS  2.91 ± 0.02  -0.12 ± 0.03
C#CC.SCCCBr>>C=C(C)C(Br)CCS  3.48 ± 0.09  -1.57 ± 0.02
N=C(CCl)C(O)F>>NC(F)(C=O)CCl  1.27 ± 0.02  -0.01 ± 0.02
N=C(CCl)C(O)F>>NC(CCl)C(=O)F  1.80 ± 0.02  -0.58 ± 0.02
N=C(CCl)C(O)F>>F.N=C(C=O)CCl  2.29 ± 0.02  0.50 ± 0.02
N=C(CCl)C(O)F>>F.N/C(C=O)=C/Cl  2.74 ± 0.02  0.55 ± 0.02
N=C(CCl)C(O)F>>N/C(CCl)=C(\O)F  3.18 ± 0.02  0.20 ± 0.02
N=C(CCl)C(O)F>>N=C(CCl)C(=O)F.[H][H]  3.93 ± 0.02  0.91 ± 0.02